Loss of ammonia, calculated (electronic energies, gas phase; products apart; closed-shell steps only; ±0.03 eV)

(reaction energy, barrier; eV)
- COC(CN)=C(N)N → C=C(OC)C(=N)N.N: 0.01, 1.52
- C=CC(C)(N)CCC=N → C=C/C(C)=C/CC=N.N: 0.45, 3.11
- C=C1OCCC(C)(N)O1 → C=C1CCOC(=C)O1.N: 1.03, 3.36
- CCN(N)/C(F)=C/CO → C/C=N\C(F)=C\CO.N: -0.40, 3.44
- CC(C)=CC(F)CCCN → C=CCC(F)C=C(C)C.N: 0.63, 3.23
- C=C(N)C(=O)SCC(C)N → C=CCSC(=O)C(=C)N.N: 0.83, 3.27
- CC(=S)OCCN → C=COC(C)=S.N: 0.71, 3.08
- CCCC#CNC(N)N → CCCC#C/N=C/N.N: 0.24, 2.13
- CCCC#CNC(N)N → CCCC#CNC=N.N: 0.43, 2.46
- CCOC(C)(N)SN → C=C(OCC)SN.N: 0.88, 3.31
- CSCC(C)(N)/C=C/O → C=C(/C=C/O)CSC.N: 0.53, 3.18
- CC(C[SiH2]N)NN → CC(=N)C[SiH2]N.N: -0.75, 3.27